Calculated barriers (gas phase, no zero-point energy; relative to separate molecules; closed-shell steps only; machine-learned potential)

reactant: CN[C@@]1(C)OCC[C@H]1Cl
product: C/N=C(\C)C(Cl)CCO
barrier: 208 ± 3 kJ/mol

reactant: CN[C@@]1(C)OCC[C@H]1Cl
product: CNC1(C)C=CCO1.Cl
barrier: 254 ± 3 kJ/mol

reactant: CN[C@@]1(C)OCC[C@H]1Cl
product: C/N=C(\C)OCCCCl
barrier: 285 ± 3 kJ/mol

---

reactant: C#C/C(=C\N)C(C)C
product: C=C=C(C=N)C(C)C
barrier: 188 ± 2 kJ/mol

reactant: C#C/C(=C\N)C(C)C
product: C#C[C@@]1(CN)C[C@H]1C
barrier: 354 ± 9 kJ/mol

---

reactant: CC(=O)CC1C=CCC1.O
product: CC(=O)C[C@@H]1CCC[C@@H]1O
barrier: 222 ± 2 kJ/mol

reactant: CC(=O)CC1C=CCC1.O
product: CC(=O)C[C@@H]1CC[C@@H](O)C1
barrier: 252 ± 2 kJ/mol

---

reactant: CCC1(C=O)CCOC1
product: C=O.CCC1=COCC1
barrier: 273 ± 2 kJ/mol

reactant: CCC1(C=O)CCOC1
product: CCC1CCOCC1=O
barrier: 282 ± 2 kJ/mol

reactant: CCC1(C=O)CCOC1
product: C=CC(C=O)(CC)CO
barrier: 353 ± 2 kJ/mol

reactant: CCC1(C=O)CCOC1
product: CCC(C)(C=O)CC=O
barrier: 362 ± 9 kJ/mol

reactant: CCC1(C=O)CCOC1
product: CCC(C=O)(C=O)CC
barrier: 365 ± 9 kJ/mol

reactant: CCC1(C=O)CCOC1
product: CCC1=COCC1.[CH]O
barrier: 378 ± 2 kJ/mol

reactant: CCC1(C=O)CCOC1
product: CCC(=C=O)CCOC
barrier: 427 ± 9 kJ/mol

---

reactant: C=CO.FC1C=CCC1
product: O=CC[C@@H]1CC[C@H](F)C1
barrier: 117 ± 3 kJ/mol

reactant: C=CO.FC1C=CCC1
product: O=CC[C@@H]1CCC[C@H]1F
barrier: 119 ± 3 kJ/mol

reactant: C=CO.FC1C=CCC1
product: O=CC[C@@H]1CCC[C@@H]1F
barrier: 122 ± 3 kJ/mol

reactant: C=CO.FC1C=CCC1
product: OCC[C@@H]1C=CC[C@@H]1F
barrier: 174 ± 3 kJ/mol

reactant: C=CO.FC1C=CCC1
product: C[C@@H](O)[C@@H]1C=CC[C@@H]1F
barrier: 184 ± 3 kJ/mol

reactant: C=CO.FC1C=CCC1
product: C[C@@H](O)C1=CCC[C@@H]1F
barrier: 363 ± 3 kJ/mol

---

reactant: C#CCCNP.C=C(O)COF
product: C=C(CCNP)OC(=C)COF
barrier: 226 ± 4 kJ/mol